Calculated reaction energies (electronic energies, gas phase; products apart; from a machine-learned potential, ±3 kJ/mol)

CS(=O)C(O)C(=O)CO
- C=S=O.O/C=C(\O)CO: ΔE = +108 kJ/mol
- CSC=O.O=C(O)CO: ΔE = -106 kJ/mol
- C[S+](O)/C(O)=C(\[O-])CO: ΔE = +89 kJ/mol  ([1,3] hydrogen shift)
- [CH2-][S+]1OC(O)(CO)C1O: ΔE = +115 kJ/mol
- [CH2-][S+](O)C(O)C(=O)CO: ΔE = +121 kJ/mol  ([1,3] hydrogen shift)

* * *

CSC(O)C(=O)CO
- CS.O=CC(=O)CO: ΔE = +83 kJ/mol  (loss of methanethiol)
- C=O.CSC(O)C=O: ΔE = +101 kJ/mol  (loss of formaldehyde)